Isomers by computed energy, kJ/mol (gas phase, electronic energies; best shapes found; machine-learned potential, ±3 kJ/mol)

C=C(C)CN(C#N)C(C)=O < C=C1COC(C)N(C#N)C1 < C=C1CN=C=NC(C)OC1 < C=COCC(=C)CNC#N < CC1OCC12CN=C=NC2
0, 68, 127, 144, 250

---

C/C=C(/P)C(C)(P)CC(C)=O < CC[C@]1(P)[C@@H](C(C)=O)[C@]1(C)P < CC[C@]1(P)P[C@]1(C)/C=C(\C)O < C/C=C(/P)C(C)(P)/C=C(\C)O
0, 1, 5, 39